Calculated relative energies of isomers, kJ/mol (electronic energies, gas phase; best shapes found; machine-learned potential, ±2 kJ/mol)

isomer,energy
CC1=CC(C)C=N1,0
C/C=C1/C=NC1C,114
C/C=C1/C=C(C)N1,129
C=CC1C=C(C)N1,146
CC1=N[C@@H]2[C@H](C)[C@H]12,178
CCC1=CC(C)=N1,220

---

isomer,energy
CCCC(=O)SS,0
CC/C=C(\O)SS,66
CCCC(=S)OS,117

---

isomer,energy
CN=C=C1[C@H](C#N)C[C@@H]1C,0
C/N=C1/[C@H]2[C@@H](C)C[C@@]12C#N,39
CN[C][C@]12[C@H]([C@H]1C#N)[C@@H]2C,155
CN=C=C1[C@@H](C)C[C@]12C=N2,170

---

isomer,energy
CC(O)(Br)C(F)=S,0
C[C@@]1(Br)S[C@@]1(O)F,25
CC(Br)C(F)=S=O,92
C/C(Br)=C(\F)SO,97